Lowest calculated barriers found (gas phase, electronic energies; products apart; machine-learned potential, ±3 kJ/mol)

product, barrier, reaction energy (kJ/mol)

Reactions of CCC([SiH3])(Br)C=C(C)C
CC/C([SiH3])=C/C(C)(C)Br	161	0  ([1,3] shift of a group)
Br.C=C(C)/C=C(/[SiH3])CC	181	+79  (loss of hydrogen bromide)
C=C.CC(C)/C=C(/[SiH3])Br	263	+102  (loss of ethylene)